Lowest calculated barriers found (gas phase, no zero-point energy; products apart; from a machine-learned potential, ±0.03 eV)

# CC(O)OC(=O)C(=O)NN

| product | barrier (eV) | reaction energy (eV) |
|---|---|---|
| CC=O.NNC(=O)C(=O)O | 0.88 | 0.55 |
| C=CO.NNC(=O)C(=O)O | 1.87 | 0.95 |
| C[C@@H]1O[C@](O)(C(=O)NN)O1 | 2.73 | 0.87 |
| C[C@H](O)O[C@@]1(O)NNC1=O | 2.84 | 1.23 |

# C/C=C\C(=O)N(CC=O)OC

| product | barrier (eV) | reaction energy (eV) |
|---|---|---|
| C=C/C=C(\O)N(CC=O)OC | 1.62 | 0.80 |
| C/C=C\C(O)=N\CC=O.C=O | 2.19 | -0.52 |
| C/C=C\C(O)=N/CC=O.C=O | 2.23 | -0.55 |
| C/C=C\C(=O)/N=C\C=O.CO | 2.73 | -0.47 |
| C/C=C\C(=O)N(/C=C/O)OC | 3.05 | 0.41 |